Computed reactant, transition state and product (gas phase, electronic energies; from a machine-learned potential, ±0.7 kcal/mol)

C=Cc1ccc(C#N)cc1.C[O-] → C=Cc1[c-]cc(C#N)cc1.CO (hydrogen transfer between molecules)

22
reactant, positions in Å
C -1.766 0.044 -0.228
C -2.934 0.321 0.366
C -0.458 0.575 0.185
C -0.299 1.580 1.149
C 0.962 2.032 1.498
C 2.089 1.478 0.880
C 3.394 1.948 1.241
N 4.446 2.335 1.539
C 1.939 0.481 -0.089
C 0.673 0.028 -0.441
H -1.695 -0.640 -1.078
H -3.849 -0.126 0.002
H -3.017 0.977 1.225
H -1.166 2.019 1.624
H 1.087 2.810 2.239
H 2.817 0.066 -0.563
H 0.486 -0.740 -1.225
C -0.573 -2.955 -1.493
O -0.461 -1.853 -2.278
H -0.165 -2.820 -0.454
H -0.040 -3.853 -1.881
H -1.622 -3.300 -1.328

22
transition state, 5 kcal/mol above the reactant
C -1.876 0.079 -0.190
C -3.040 0.354 0.415
C -0.542 0.583 0.182
C -0.391 1.596 1.142
C 0.867 2.051 1.494
C 1.987 1.483 0.871
C 3.295 1.946 1.227
N 4.355 2.322 1.519
C 1.823 0.482 -0.092
C 0.564 -0.001 -0.475
H -1.860 -0.596 -1.039
H -3.962 -0.081 0.056
H -3.106 1.002 1.280
H -1.258 2.043 1.614
H 0.995 2.831 2.230
H 2.718 0.076 -0.554
H 0.292 -0.993 -1.474
C -0.207 -2.976 -1.451
O -0.048 -1.840 -2.224
H 0.197 -2.837 -0.433
H 0.309 -3.849 -1.880
H -1.265 -3.268 -1.327

22
product, 4 kcal/mol relative to the reactant
C -1.877 0.115 -0.141
C -3.040 0.391 0.466
C -0.535 0.607 0.218
C -0.391 1.622 1.181
C 0.863 2.082 1.536
C 1.984 1.514 0.916
C 3.293 1.977 1.271
N 4.354 2.350 1.559
C 1.820 0.511 -0.049
C 0.566 0.014 -0.449
H -1.877 -0.558 -0.992
H -3.964 -0.040 0.106
H -3.106 1.037 1.333
H -1.261 2.066 1.649
H 0.988 2.864 2.272
H 2.724 0.115 -0.503
H 0.244 -1.155 -1.682
C -0.194 -3.053 -1.537
O -0.028 -1.915 -2.332
H 0.220 -2.897 -0.534
H 0.315 -3.916 -1.981
H -1.253 -3.322 -1.417

Bond lengths, start to saddle to product (Å; atoms in order): C10–H17 1.11, 1.43, 1.73; H17–O19 1.80, 1.18, 1.04


O=NC1=CC1C(=O)CF → O=[N+]=C=C/C=C(\[O-])CF (ring opening)

13
reactant, positions in Å
O -2.679 -0.601 1.286
N -2.644 0.576 0.979
C -1.342 1.006 0.632
C -0.591 1.937 0.145
C 0.090 0.608 0.458
C 0.445 -0.259 -0.713
O -0.016 -0.075 -1.812
C 1.408 -1.384 -0.409
F 1.704 -2.103 -1.530
H -0.428 2.907 -0.285
H 0.723 0.526 1.337
H 2.331 -0.972 0.008
H 0.957 -2.045 0.336

13
transition state, 17 kcal/mol above the reactant
O -3.388 -0.304 1.300
N -2.791 0.762 1.319
C -1.546 0.973 0.945
C -0.727 1.656 0.174
C 0.185 0.566 0.399
C 0.658 -0.216 -0.765
O 0.265 0.017 -1.886
C 1.667 -1.301 -0.456
F 2.075 -1.930 -1.594
H -0.818 2.368 -0.633
H 0.629 0.419 1.372
H 2.535 -0.863 0.043
H 1.210 -2.030 0.216

13
product, -45 kcal/mol relative to the reactant
O -3.863 1.403 2.559
N -2.992 1.139 1.772
C -2.126 0.856 1.045
C -1.174 0.646 0.020
C -0.034 -0.041 0.199
C 0.908 -0.200 -0.941
O 0.694 0.256 -2.038
C 2.160 -0.982 -0.613
F 2.980 -1.083 -1.696
H -1.384 1.067 -0.955
H 0.213 -0.478 1.157
H 2.693 -0.482 0.200
H 1.880 -1.984 -0.276

Bond lengths, start to saddle to product (Å; atoms in order): C3–C5 1.50, 1.86, 2.43


CC#CCC(S)CN → C=C=CC.NCC=S

19
reactant, positions in Å
C -0.084 0.624 -0.560
C -0.879 0.199 0.676
C -1.721 1.347 1.222
N -0.901 2.522 1.498
C 0.668 -0.480 -1.154
C 1.284 -1.411 -1.612
C 2.038 -2.529 -2.174
S 0.199 -0.387 2.026
H 0.588 1.436 -0.288
H -0.788 1.022 -1.294
H -1.549 -0.618 0.409
H -2.450 1.619 0.457
H -2.281 0.984 2.092
H -0.238 2.320 2.235
H -1.480 3.286 1.818
H 3.064 -2.525 -1.810
H 2.064 -2.469 -3.261
H 1.584 -3.479 -1.899
H 1.005 -1.125 1.253

19
transition state, 44 kcal/mol above the reactant
C -0.777 0.353 -1.103
C -1.216 -0.019 0.835
C -1.501 1.424 1.222
N -0.281 2.213 1.246
C 0.263 -0.481 -1.372
C 1.172 -1.277 -0.968
C 2.348 -2.017 -1.498
S -0.069 -0.886 1.734
H -0.539 1.407 -1.014
H -1.750 0.113 -1.514
H -2.115 -0.578 0.590
H -2.194 1.861 0.499
H -2.022 1.385 2.185
H 0.404 1.730 1.818
H -0.453 3.115 1.670
H 3.253 -1.703 -0.980
H 2.472 -1.838 -2.562
H 2.226 -3.086 -1.332
H 0.906 -1.380 0.175

19
product, 23 kcal/mol relative to the reactant
C -0.310 0.581 -1.545
C -1.060 0.037 1.891
C -1.571 1.395 1.532
N -0.536 2.404 1.438
C 0.287 -0.571 -1.376
C 0.900 -1.711 -1.193
C 2.144 -2.130 -1.924
S 0.420 -0.314 2.429
H -0.042 1.439 -0.939
H -1.092 0.696 -2.284
H -1.797 -0.755 1.776
H -2.090 1.293 0.574
H -2.349 1.622 2.275
H 0.226 2.169 2.063
H -0.890 3.313 1.695
H 2.955 -2.317 -1.220
H 2.461 -1.362 -2.623
H 1.973 -3.054 -2.477
H 0.493 -2.398 -0.458

Bond lengths, start to saddle to product (Å; atoms in order): C1–C2 1.53, 2.02, 3.56; S8–H19 1.34, 1.90, 3.56; C6–H19 2.89, 1.18, 1.08